[R]n1ccc(=O)cc1 (hydrogen shift): calculated barriers for 10 substituents R (electronic energies, gas phase; closed-shell steps only; lowest routes found; ±3 kJ/mol)

R = propynyl: CC#Cn1ccc(=O)cc1 → CC#C[N+]1=CCC([O-])=C=C1

barrier, reaction energy (kJ/mol)
R = methyl, 442, +316
R = 2-hydroxyethyl, 444, +307
R = cyclobutyl, 445, +317
R = vinyl, 447, +326
R = trimethylsilyl, 450, +326
R = phenyl, 451, +321
R = carbamoyl, 452, +331
R = propynyl, 457, +334
R = fluoromethyl, 459, +336
R = acetyl, 466, +351